Calculated start, saddle point and product (gas phase, no zero-point energy; ±1.2 kJ/mol)

C=COCC#CC → C=C=C(C)CC=O ([3,3] sigmatropic shift)

Reactant (Å):
C -3.04 0.10 -0.01
C -1.88 0.32 -0.60
O -1.14 1.44 -0.37
C 0.18 1.39 -0.88
C 1.02 0.41 -0.18
C 1.67 -0.42 0.40
C 2.45 -1.42 1.12
H -3.60 -0.78 -0.26
H -3.44 0.80 0.71
H -1.45 -0.38 -1.32
H 0.15 1.15 -1.95
H 0.58 2.39 -0.77
H 2.10 -1.50 2.15
H 3.50 -1.14 1.14
H 2.36 -2.39 0.65

Transition state (Å), 127 kJ/mol above it:
C -1.37 -0.30 0.32
C -1.49 0.24 -0.94
O -1.17 1.47 -1.18
C 0.56 1.79 -0.99
C 1.06 0.77 -0.20
C 0.70 -0.28 0.38
C 1.07 -1.49 1.15
H -1.66 -1.33 0.47
H -1.41 0.36 1.18
H -1.65 -0.42 -1.80
H 0.83 1.78 -2.04
H 0.49 2.78 -0.56
H 0.56 -1.51 2.11
H 2.14 -1.50 1.32
H 0.80 -2.39 0.60

Product (Å), at -79 kJ/mol:
C -1.33 -0.33 0.19
C -1.84 0.45 -0.99
O -2.72 1.27 -0.92
C 1.63 1.43 -1.03
C 0.90 0.58 -0.36
C 0.18 -0.27 0.33
C 0.79 -1.22 1.32
H -1.62 -1.37 0.05
H -1.82 0.03 1.10
H -1.36 0.22 -1.95
H 2.04 1.17 -2.00
H 1.83 2.42 -0.65
H 0.36 -1.06 2.31
H 1.87 -1.09 1.38
H 0.58 -2.25 1.04

Changing bonds at start, saddle and product (Å; atoms numbered as listed): O3-C4 1.42, 1.77, 4.35; C1-C6 4.76, 2.08, 1.51